Calculated reactions, lowest barriers found (gas phase, electronic energies; reactants and products apart; closed-shell steps only; from a machine-learned potential, ±2 kJ/mol)

reactant: C[C@@H]1CNC[Si@H]1O
product: CNCC(C)[SiH]=O
barrier: 270 kJ/mol
reaction energy: 141 kJ/mol

reactant: C[C@@H]1CNC[Si@H]1O
product: CCCNC[SiH]=O
barrier: 280 kJ/mol
reaction energy: 139 kJ/mol

reactant: C[C@@H]1CNC[Si@H]1O
product: C=NCC(C)[SiH2]O
barrier: 329 kJ/mol
reaction energy: 57 kJ/mol

reactant: C[C@@H]1CNC[Si@H]1O
product: C[C@@H]1CN[Si@@]1(C)O
barrier: 336 kJ/mol
reaction energy: -96 kJ/mol

reactant: C[C@@H]1CNC[Si@H]1O
product: CNC/C(C)=[SiH]/O
barrier: 398 kJ/mol
reaction energy: 181 kJ/mol

* * *

reactant: N#CCC1CO1.[CH2-][S+](C)C
product: [CH2-][S+](C)CC(=N)CC1CO1
barrier: 71 kJ/mol
reaction energy: -31 kJ/mol

reactant: N#CCC1CO1.[CH2-][S+](C)C
product: CSC.[CH2-][N+]#CCC1CO1
barrier: 215 kJ/mol
reaction energy: -4 kJ/mol

reactant: N#CCC1CO1.[CH2-][S+](C)C
product: C=C(CO)CC#N.CSC
barrier: 287 kJ/mol
reaction energy: -273 kJ/mol